Calculated reactions, lowest barriers found (gas phase, no zero-point energy; relative to separate molecules; products apart, ions in contact; from a machine-learned potential)

**CCN(C)C(NC)C(C)=S**

| product | barrier (kcal/mol) | reaction energy (kcal/mol) | kind |
|---|---|---|---|
| C=NCC.C[NH2+]/C=C(/C)[S-] | 50.7 ± 0.7 | 26.6 ± 0.7 |  |
| CC=S.CCN(C)/C=N/C | 57.7 ± 0.7 | 11.1 ± 0.7 |  |

* * *

**CS(=O)CN=C=S.[SiH4]**

| product | barrier (kcal/mol) | reaction energy (kcal/mol) | kind |
|---|---|---|---|
| C[SH+]CN=C=S.[O-][SiH3] | 22.5 ± 0.6 | -5.7 ± 0.6 |  |
| CS(=O)C/N=C/S[SiH3] | 39.7 ± 0.6 | -26.6 ± 0.6 | addition |

* * *

**C=C1N[SiH2]CC1N**

| product | barrier (kcal/mol) | reaction energy (kcal/mol) | kind |
|---|---|---|---|
| C=CC(=C)N[SiH2]N | 49.7 ± 0.5 | -7.5 ± 0.5 |  |
| C[C@@]12N[SiH2]C[C@@H]1N2 | 62.4 ± 0.5 | 11.0 ± 0.5 |  |
| CC1=[NH+][SiH-]CC1N | 64.8 ± 0.5 | 27.6 ± 0.5 | [1,4] hydrogen shift |
| CC1=N[SiH2]CC1N | 68.0 ± 0.5 | 0.8 ± 0.5 | [1,3] hydrogen shift |
| [CH-]=C1[NH2+][SiH2]CC1N | 83.6 ± 0.5 | 75.7 ± 0.5 | [1,3] hydrogen shift |
| C=C(C=N)N[SiH2]C | 84.3 ± 2.1 | 8.2 ± 0.5 |  |

* * *

**CN=C=S.O=P(O)(O)O**

| product | barrier (kcal/mol) | reaction energy (kcal/mol) | kind |
|---|---|---|---|
| CNC(=S)OP(=O)(O)O | 14.5 ± 0.6 | -13.3 ± 0.6 | addition |
| C/N=C(/S)OP(=O)(O)O | 33.1 ± 0.6 | 5.3 ± 0.6 | addition |
| O=P(O)(O)O.SC1=NC1 | 53.4 ± 0.6 | 38.1 ± 0.6 |  |
| COP(=O)(O)O.N=C=S | 59.6 ± 0.6 | 7.2 ± 0.6 |  |

* * *

**N#CCN=C=S.[N-]=[N+]=N**

| product | barrier (kcal/mol) | reaction energy (kcal/mol) | kind |
|---|---|---|---|
| N#CC/N=c1\[nH]nns1 | 21.1 ± 0.6 | -15.1 ± 0.7 | [3+2] cycloaddition |
| [N-]=[N+]=NC(=N)CN=C=S | 23.0 ± 0.6 | -14.9 ± 0.6 | addition |
| S=C=NCc1nnn[nH]1 | 23.9 ± 0.6 | -26.9 ± 0.7 | [3+2] cycloaddition |
| S=C=NCc1nn[nH]n1 | 30.4 ± 0.6 | -28.1 ± 0.7 | [3+2] cycloaddition |
| N#CC/N=c1\nn[nH]s1 | 30.4 ± 0.7 | -4.3 ± 0.7 | [3+2] cycloaddition |

* * *

**C=CC(=C)OC.C=CCCN=C=S**

| product | barrier (kcal/mol) | reaction energy (kcal/mol) | kind |
|---|---|---|---|
| C=CCC/N=C(\[S-])C/C(C=C)=[O+]\C | 24.8 ± 0.9 | 23.0 ± 0.9 | addition |
| C=CC(C)(C/C=C/CN=C=S)OC | 39.9 ± 0.9 | -17.1 ± 0.9 | addition |
| CO/C(C)=C\C/C=C\CCN=C=S | 68.0 ± 0.9 | -22.8 ± 0.9 | addition |

* * *

**C/C(=C\OCN)CO**

| product | barrier (kcal/mol) | reaction energy (kcal/mol) | kind |
|---|---|---|---|
| C=N.CC(C=O)CO | 40.2 ± 0.6 | 9.7 ± 0.6 |  |
| CC1(COCN)CO1 | 72.6 ± 0.6 | 11.6 ± 0.6 |  |
| C/C=C\OCN.C=O | 74.9 ± 0.6 | 20.9 ± 0.6 | loss of formaldehyde |

* * *

**FCCN=C=S.P**

| product | barrier (kcal/mol) | reaction energy (kcal/mol) | kind |
|---|---|---|---|
| FCC/N=C(\P)S | 35.2 ± 0.5 | -3.0 ± 0.5 | addition |

* * *

**CC1=CC(ON)=CC1**

| product | barrier (kcal/mol) | reaction energy (kcal/mol) | kind |
|---|---|---|---|
| CC1C=CC(ON)=C1 | 31.7 ± 0.6 | 2.6 ± 0.6 | [1,5] hydrogen shift |
| CC1=CCC(ON)=C1 | 34.9 ± 0.6 | 0.2 ± 0.6 | [1,5] hydrogen shift |

* * *

**N=C1CCCC1C(=O)S**

| product | barrier (kcal/mol) | reaction energy (kcal/mol) | kind |
|---|---|---|---|
| [NH2+]=C1CCCC1C(=O)[S-] | 10.3 ± 0.6 | 9.5 ± 0.6 | [1,5] hydrogen shift |
| N=C1CCCC1C(O)=S | 33.7 ± 0.7 | 2.1 ± 0.6 | [1,3] hydrogen shift |
| N=C1CCC/C1=C(\O)S | 65.6 ± 0.6 | 10.3 ± 0.6 | [1,3] hydrogen shift |
| NC1=C(C(=O)S)CCC1 | 65.9 ± 0.6 | -9.1 ± 0.6 | [1,3] hydrogen shift |

* * *

**O=CO.S=C=NCS**

| product | barrier (kcal/mol) | reaction energy (kcal/mol) | kind |
|---|---|---|---|
| O=COC(=S)NCS | 18.6 ± 0.6 | -5.9 ± 0.6 | addition |

* * *

**O=C(O)CCN=C=S.c1c[nH]cn1**

| product | barrier (kcal/mol) | reaction energy (kcal/mol) | kind |
|---|---|---|---|
| O[C@@]1(CCN=C=S)O[C@@H]2C=N[C@H]1N2 | 41.3 ± 0.9 | 26.3 ± 0.9 | [4+2] cycloaddition |